Computed barriers for different R in [R]C=C=O with phosphaethene (addition) (gas phase, electronic energies; relative to separate molecules; lowest routes found; from a machine-learned potential)

R = 2-furyl: C=P.O=C=Cc1ccco1 → C=PC(C=O)c1ccco1

| R | barrier (kJ/mol) | reaction energy (kJ/mol) |
|---|---|---|
| fluoro | 63 ± 2 | -162 ± 2 |
| 2-furyl | 92 ± 3 | -106 ± 3 |
| 4-aminophenyl | 92 ± 4 | -107 ± 4 |
| propargyl | 107 ± 2 | -121 ± 2 |
| ethynyl | 107 ± 2 | -105 ± 2 |
| methyl | 108 ± 2 | -117 ± 2 |
| methylthio | 109 ± 2 | -111 ± 2 |
| methoxymethyl | 117 ± 2 | -114 ± 2 |
| hydroxymethyl | 117 ± 2 | -112 ± 2 |
| aminomethyl | 127 ± 2 | -115 ± 2 |
| 4-cyanophenyl | 131 ± 4 | -99 ± 4 |
| carbamoyl | 135 ± 2 | -99 ± 2 |
| trimethylsilyl | 142 ± 3 | -90 ± 3 |